Easiest reactions found, calculated (gas phase, no zero-point energy; reactants and products apart; closed-shell steps only; from a machine-learned potential, ±3 kJ/mol)

reactant: CC(Cl)(C#CC#N)CF
product: CC(=C=C(Cl)C#N)CF
barrier: 244 kJ/mol
reaction energy: 12 kJ/mol

reactant: CC(Cl)(C#CC#N)CF
product: C=C(C#CC#N)CF.Cl
barrier: 247 kJ/mol
reaction energy: 62 kJ/mol

reactant: CC(Cl)(C#CC#N)CF
product: C/C(C#CC#N)=C\F.Cl
barrier: 252 kJ/mol
reaction energy: 49 kJ/mol

reactant: CC(Cl)(C#CC#N)CF
product: [C-]#[N+]C#CC(C)(Cl)CF
barrier: 280 kJ/mol
reaction energy: 117 kJ/mol

reactant: CC(Cl)(C#CC#N)CF
product: CCC(F)(Cl)C#CC#N
barrier: 417 kJ/mol
reaction energy: 3 kJ/mol

reactant: CC(Cl)(C#CC#N)CF
product: N=C=C=C1CC1(Cl)CF
barrier: 422 kJ/mol
reaction energy: 177 kJ/mol

reactant: CC(Cl)(C#CC#N)CF
product: C#CC#N.C=C(Cl)CF
barrier: 434 kJ/mol
reaction energy: 114 kJ/mol

reactant: CC(Cl)(C#CC#N)CF
product: C[C@@]1(Cl)C(=C=C=N)[C@H]1F
barrier: 442 kJ/mol
reaction energy: 184 kJ/mol

reactant: CC(Cl)(C#CC#N)CF
product: C[C@@]1(Cl)C(=C=C=N)[C@@H]1F
barrier: 449 kJ/mol
reaction energy: 191 kJ/mol

reactant: N#Cc1ccc(CN=C=S)cc1.S
product: N#Cc1ccc(CN=C(S)S)cc1
barrier: 146 kJ/mol
reaction energy: -13 kJ/mol

reactant: N#Cc1ccc(CN=C=S)cc1.S
product: N#Cc1ccc(CNC(=S)S)cc1
barrier: 160 kJ/mol
reaction energy: -60 kJ/mol

reactant: N#Cc1ccc(CN=C=S)cc1.S
product: N=C(S)c1ccc(CN=C=S)cc1
barrier: 204 kJ/mol
reaction energy: -27 kJ/mol